Isomers, calculated energies in kcal/mol (electronic energies, gas phase; best shapes found; ±0.4 kcal/mol)

isomer,energy
C[C@H]1C=N[C@H](CN)C1,0.0
C[C@@H]1C[C@H]2CN[C@@H]1N2,0.9
CC(C)/C=N/CC=N,15.2

---

isomer,energy
C/C=C1\COCC=C(C)O1,0.0
CC#CCOCCC(C)=O,8.3
CC1=C=COCCC1(C)O,14.4
CC#CCOC/C=C(/C)O,15.4
C=C(O)CCOCC#CC,20.0